Calculated relative energies of isomers, kJ/mol (gas phase, electronic energies; best shapes found; from a machine-learned potential, ±3 kJ/mol)

CO[C@@H](Cl)[C@H](C)CNC=O  0
C[C@@H]1CN[C@@H](O)CO[C@H]1Cl  36
C=C(O)NC[C@@H](C)[C@@H](O)Cl  43
C[C@@H](C=O)CN[C@@H](O)CCl  45
C[C@H](CN)[C@H](Cl)OCC=O  73
C[C@@H]1C[NH2+][C@@H](O)[CH-]O[C@H]1Cl  304

---

C/C([O-])=C(/Cl)CCO  0
C=C([O-])C(Cl)CCO  3
CC(=O)C(Cl)CC[O-]  37

---

CN1N=C(C(=O)F)CS1  0
C/N=N/C(=C\S)C(=O)F  37
C/N=N/C(C=S)C(=O)F  73
C[NH+]1[N-]C(C(=O)F)=CS1  148

---

C/C=C1\C(=O)COC12CC2  0
COC12CCC=C1C(=O)C2  41
C=CC1=C(O)COC12CC2  46
C=CC(=C=O)C1(OC)CC1  88
COC1(C2=CCC2=O)CC1  100